Isomers by computed energy, kcal/mol (gas phase, electronic energies; best shapes found; machine-learned potential)

NCC1(OCF)CCCOC1  0.0
C=CCC(CN)(CO)OCF  12.1 ± 0.8
CCCOC/C(=C/N)OCF  16.1 ± 0.8

C=C(C(C)=O)/C(C)=N/C  0.0
C=C1C(=C)C(C)(O)N1C  15.4 ± 0.6
C=C1C(CO)=C(C)N1C  30.5 ± 0.6
CN1C2=C(CC2)C1(C)O  64.6 ± 0.6

NC1C(F)=CC=C1COO  0.0
N=CC1(COO)CC=C1F  16.9 ± 0.7
N=CC1(F)CC=C1COO  17.9 ± 0.7
N[C@@H]1[C@]2(F)C=C[C@]12COO  46.0 ± 0.7

C[C@@]1(CO)SCC[C@H]1[SiH3]  0.0
CS[C@@]1(C)COC[C@@H]1[SiH3]  14.8 ± 0.6
C=C([SiH3])C(C)(CO)SC  20.2 ± 0.6
CS[C@@]1(C)[C@H](O)[C@]1(C)[SiH3]  26.9 ± 0.6
CS[C@@]1(C)CO[C@@]1(C)[SiH3]  30.7 ± 0.7

SC1=NCSC1  0.0
CSCN=C=S  3.0 ± 0.4
CSCSC#N  7.3 ± 0.4
C=NC(=S)SC  15.9 ± 0.4
CS/C=N/C=S  15.9 ± 0.4

C=NCC1CC(=O)ON=C1C  0.0
C=N/C=C(CC=O)/C(C)=N/O  22.1 ± 0.8
CC1(N=O)CNC/C1=C\C=O  27.9 ± 0.8
C=NC/C(CC=O)=C(\C)N=O  40.7 ± 0.8
C=NCC(=C)/C(C)=[N+](/[O-])C=O  40.8 ± 0.8
C=NCC1=CCOC1(C)N=O  41.0 ± 0.8

C=C(OC=O)/C(C)=N\C  0.0
C=NC1(C)OCOC1=C  9.1 ± 0.7
C=NC(=C)C(=C)OCO  21.5 ± 0.7
C#CC(C)(N=C)OCO  39.5 ± 0.7

CC1=CC(=N)NCC1  0.0
CC1=CCNC(N)=C1  8.6 ± 0.6
C/C(=C/C#N)CCN  9.9 ± 0.6
C/C(=C/C=N)CC=N  25.9 ± 0.6
CC1=C=C(N)NCC1  44.4 ± 0.6
C=C1C=C([NH-])[NH2+]CC1  44.7 ± 0.6
CC1C=C([NH-])[NH+]=CC1  47.4 ± 2.1

C=NC(C)NC(=C)CO  0.0
CC1=NC(C)N(C)OC1  15.9 ± 0.6
C/C=N/OCC(=N)CC  19.5 ± 0.6
C=C1CON(C)C(C)N1  23.9 ± 0.6
C=CN(C)OCC(=C)N  39.7 ± 0.6
C=CNC(=C)CONC  40.7 ± 0.6

C[C@@H]1NCCC(C)(C)[C@]1(N)F  0.0
CC(C)CCNC(C)C(=N)F  18.3 ± 0.8
C=CC(N)(F)C(C)(C)CCN  22.0 ± 0.8
C[C-]1NCCC(C)(C)C1([NH3+])F  78.1 ± 0.8